Computed reactions and their energies (electronic energies, gas phase; reactants and products apart; closed-shell steps only)

CC#CSCS.O=C=C1NC1Br
- CC#CSCS/C(O)=C1/NC1Br: ΔE -104 ± 4 kJ/mol  (addition)
- CC#CSCS[C@@]1(C=O)N[C@@H]1Br: ΔE -169 ± 4 kJ/mol  (addition)

* * *

CN1[C@@H]2S[C@@]21C.N=C1BSC1
- C/N=C(C)/C=[S+]\[BH-]1SCC1=N: ΔE -188 ± 3 kJ/mol

* * *

CN(O)C(S)OC=O
- CN(O)C=S.O=CO: ΔE -20 ± 2 kJ/mol  (loss of formic acid)
- CN(O)C=O.O=CS: ΔE +19 ± 2 kJ/mol
- C=NC(S)OC=O.O: ΔE -87 ± 2 kJ/mol  (loss of water)

* * *

ClC1=CCC1.O=CC=C=C=S
- O=CC=C=CSC1CC=C1Cl: ΔE -101 ± 3 kJ/mol  (addition)
- O=C[C@@H]1C#CS[C@]2(Cl)CC[C@H]12: ΔE -40 ± 3 kJ/mol  ([4+2] cycloaddition)
- O=C[C@@H]1C#CS[C@H]2CC[C@]21Cl: ΔE -35 ± 3 kJ/mol  ([4+2] cycloaddition)

* * *

C=NC1=NSN=CO1
- C=NC#N.O=CN=S: ΔE +165 ± 9 kJ/mol  (retro-[4+2] cycloaddition)
- C#N.C=NC(=O)N=S: ΔE +122 ± 9 kJ/mol  (retro-[4+2] cycloaddition)

* * *

C[C@@H](C=N)/C(F)=C(\F)[C@H]1CO1
- CC(=O)/C(F)=C(\F)C(C)C=N: ΔE -118 ± 3 kJ/mol
- CC(=C=C(F)C1CO1)C=N.F: ΔE +79 ± 3 kJ/mol  (loss of hydrogen fluoride)

* * *

C#CSC(C)N(CN)NC
- CNN(CN)C(C)C=C=S: ΔE -55 ± 3 kJ/mol  ([1,3] shift of a group)
- [CH-]=C1SC(C)N(CN)[NH+]1C: ΔE +109 ± 3 kJ/mol  (ring closure (ring of 5))
- C#CSC(C)NCN.C=N: ΔE -8 ± 3 kJ/mol

* * *

C=C=C(N)O.CC(=O)Cl
- C=C(C(N)=O)C(C)(O)Cl: ΔE -217 ± 3 kJ/mol  (addition)
- C=C(C(=N)O)C(C)(O)Cl: ΔE -154 ± 3 kJ/mol  (addition)
- C=C(C(C)=O)C(N)(O)Cl: ΔE -148 ± 3 kJ/mol
- C=C=C(O)NC(C)(O)Cl: ΔE -29 ± 3 kJ/mol  (addition)
- C=C=C(N)OC(C)(O)Cl: ΔE -17 ± 3 kJ/mol  (addition)
- C#C[C@@](N)(O)[C@](C)(O)Cl: ΔE -42 ± 3 kJ/mol  (addition)
- C=C(OC(C)Cl)C(=N)O: ΔE -118 ± 3 kJ/mol  (addition)

* * *

C#C[C@@H]1CCCO[C@]1(C)CO
- C=C1OC[C@@]2(C)OCCC[C@@H]12: ΔE -114 ± 2 kJ/mol
- C[C@@]12COC=C[C@@H]1CCCO2: ΔE -112 ± 2 kJ/mol

* * *

CC(C)=C=C(O)O
- CC(C)=CC(=O)O: ΔE -188 ± 1 kJ/mol  ([1,3] hydrogen shift)
- CC(C)=C=C=O.O: ΔE +21 ± 1 kJ/mol  (loss of water)
- C.CC#CC(=O)O: ΔE -27 ± 1 kJ/mol  (loss of methane)
- C=C(C)C=C(O)O: ΔE -84 ± 1 kJ/mol  ([1,3] hydrogen shift)
- CC(C)(O)C#CO: ΔE +50 ± 1 kJ/mol  ([1,3] shift of a group)
- C=C(C)C#CO.O: ΔE +100 ± 1 kJ/mol  (loss of water)
- CC#CC(C)(O)O: ΔE -15 ± 1 kJ/mol  ([1,3] shift of a group)

* * *

CC(=S)N(C)F.CO/C=C(\C)O
- C=C(O)C(OC)S/C(C)=N\C.F: ΔE -207 ± 4 kJ/mol

* * *

CPO[C@@H](C)C[Si@@H](O)F
- C=CC.CPO[SiH](O)F: ΔE -42 ± 3 kJ/mol  (loss of propene)
- C=CC[SiH](O)F.CPO: ΔE +79 ± 3 kJ/mol
- C/C=C/[SiH](O)F.CPO: ΔE +74 ± 3 kJ/mol
- CPOC(C)C.O=[SiH]F: ΔE +204 ± 3 kJ/mol
- C=CC.CPO.[OH+]=[Si-]F: ΔE +228 ± 3 kJ/mol